Calculated relative energies of isomers, kJ/mol (gas phase, no zero-point energy; best shapes found; from a machine-learned potential, ±2 kJ/mol)

| isomer | energy |
|---|---|
| C/N=C(/NC)C(=O)S | 0 |
| C/N=C(/NC)C(O)=S | 7 |
| C=N/C(=N\C)C(O)S | 75 |
| C=N/C(NC)=C(\O)S | 75 |

| isomer | energy |
|---|---|
| NC/C=C/C(=O)O | 0 |
| OC(O)=CC1CN1 | 122 |
| NCC=C=C(O)O | 185 |

| isomer | energy |
|---|---|
| CN1S[C@](C)(N)[C@@H]1O | 0 |
| C=C(N)C(O)N(C)S | 22 |
| CC1(N)C(O)[N+]1(C)[S-] | 74 |

| isomer | energy |
|---|---|
| C=C(C(=O)[SiH2]C)C(C)N | 0 |
| C[SiH2]C(=O)[C@]1(C)C[C@@H]1N | 19 |
| CO/C(=C\CC=N)[SiH2]C | 67 |
| CO/C([SiH2]C)=C1/CC1N | 146 |
| CO[C@H]([SiH2]C)[C@]12C[C@H]1N2 | 251 |